Calculated reactions (gas phase, no zero-point energy; closed-shell steps only; machine-learned potential, ±0.6 kcal/mol)

# BCCCOCC=O

| product | barrier (kcal/mol) | kind |
|---|---|---|
| BCCC=O.C=CO | 59.1 |  |
| BCCC.O=CC=O | 86.6 |  |

---

# C[C@@H]1[C@@H](N)NCN1C

| product | barrier (kcal/mol) | kind |
|---|---|---|
| CC(C=N)N(C)CN | 55.5 |  |
| CC1C=NCN1C.N | 60.6 | loss of ammonia |
| C=N[C@H](N)[C@@H](C)NC | 60.8 |  |
| C[C-]1C([NH3+])NCN1C | 74.5 | [1,3] hydrogen shift |
| CCN(C)CNC=N | 96.5 |  |